Computed reactions, easiest found (gas phase, electronic energies; products apart; from a machine-learned potential)

**C[C@H]1C(=O)CN1[C@](C)(O)C#N**

| product | barrier (kJ/mol) | reaction energy (kJ/mol) |
|---|---|---|
| CC(=O)C#N.CC1NCC1=O | 167 ± 3 | 72 ± 3 |
| C/C=N/C(C)(O)C#N.C=C=O | 233 ± 9 | 62 ± 3 |
| C[C@H]1C(=O)O[C@](C)(C#N)N1C | 297 ± 3 | -114 ± 3 |
| C/C(C#N)=N\CC(=O)C(C)O | 300 ± 3 | -28 ± 3 |

**CC(Br)(CO)C(=C=C=O)N=S**

| product | barrier (kJ/mol) | reaction energy (kJ/mol) |
|---|---|---|
| C[C@](Br)(CO)[C@]12N=S1C2=C=O | 42 ± 9 | -127 ± 9 |
| [O-]C#CC1=N[SH+]CC1(Br)CO | 184 ± 9 | -33 ± 9 |
| CC1(Br)COC(=C=O)/C1=N\S | 209 ± 10 | -134 ± 9 |

**C=NC12CCC=C(C1)O2**

| product | barrier (kJ/mol) | reaction energy (kJ/mol) |
|---|---|---|
| C=NC(=C)CCC=C=O | 27 ± 3 | -231 ± 3 |
| C=C=CCCC(=O)N=C | 104 ± 9 | -219 ± 3 |